Calculated start, saddle point and product (electronic energies, gas phase; from a machine-learned potential, ±0.5 kcal/mol)

C=C(CO)N(C)N → C/C(CO)=[N+](/C)[NH-] ([1,4] hydrogen shift)

Reactant (Å):
C -0.17 -1.74 0.83
C -0.14 -0.44 0.49
C -0.38 0.62 1.54
O -1.30 1.62 1.15
N 0.02 0.04 -0.81
C 0.95 1.15 -0.98
N 0.36 -1.00 -1.74
H -0.42 -2.02 1.84
H 0.09 -2.53 0.14
H -0.71 0.11 2.45
H 0.55 1.14 1.77
H -2.02 1.19 0.68
H 0.65 1.96 -0.32
H 0.88 1.50 -2.00
H 1.98 0.84 -0.77
H 0.24 -0.57 -2.65
H -0.39 -1.68 -1.68

Transition state (Å), 35.0 kcal/mol above it:
C -0.45 -1.79 0.50
C 0.00 -0.43 0.48
C -0.24 0.58 1.55
O -1.07 1.67 1.15
N 0.48 -0.08 -0.71
C 0.91 1.24 -1.11
N 0.47 -1.10 -1.63
H -1.16 -2.02 1.29
H 0.31 -2.55 0.38
H -0.67 0.06 2.41
H 0.69 1.04 1.88
H -1.91 1.31 0.87
H 0.77 1.94 -0.30
H 0.30 1.55 -1.96
H 1.95 1.21 -1.41
H 0.29 -0.66 -2.53
H -0.49 -1.75 -0.91

Product (Å), at 7.4 kcal/mol:
C -0.56 -1.82 0.47
C -0.09 -0.41 0.34
C -0.25 0.59 1.43
O -1.21 1.62 1.16
N 0.47 -0.10 -0.82
C 0.93 1.26 -1.10
N 0.61 -1.01 -1.77
H -1.03 -1.98 1.44
H 0.27 -2.52 0.35
H -0.53 0.05 2.34
H 0.67 1.12 1.65
H -2.02 1.20 0.87
H 0.70 1.93 -0.28
H 0.42 1.61 -1.99
H 2.00 1.23 -1.27
H 1.03 -0.52 -2.56
H -1.26 -2.07 -0.33

Bond lengths, start to saddle to product (Å; atoms in order): N7–H17 1.02, 1.36, 2.60; C1–H17 2.52, 1.41, 1.09